Calculated relative energies of isomers, eV (gas phase, no zero-point energy; best shapes found)

C/C=C(\C#N)[SiH](O)CC < C[C@H]1OC[Si@@H](C)[C@@H]1C#N < C/C=C(\C#N)[SiH](C)CO < C/C=C1\C(=N)OC[SiH]1C < CC[C@]1(C#N)C[Si@@H]1CO
0.00, 1.33 ± 0.03, 1.65 ± 0.03, 1.74 ± 0.03, 2.70 ± 0.03

CCC1=CC/1=N\[NH2+][O-] < CCC1=CC/1=N\ON < C/C=C1C=C\1NON
0.00, 0.05 ± 0.02, 0.71 ± 0.02

C=C1C=CC(=O)C1 < C#C/C=C\C1CO1 < C=C=C/C=C1\CO1
0.00, 2.75 ± 0.01, 3.02 ± 0.01

CC(=O)C1(ON)CCOCO1 < C=CC(ON)(OCO)C(C)=O < C=C(O)C1(ON)CCOCO1
0.00, 0.53 ± 0.03, 0.55 ± 0.03